Lowest calculated barriers found (gas phase, no zero-point energy; products apart; closed-shell steps only; machine-learned potential)

C[C@@H]1NSC[C@H]1ON
1. C[C@@H]1N=[S+]C[C@H]1[O-].N; barrier 50.7 ± 2.1 kcal/mol, ΔE 29.0 ± 2.1 kcal/mol
2. C=CC(CSN)ON; barrier 73.2 ± 0.6 kcal/mol, ΔE 16.5 ± 0.6 kcal/mol

CN1CC12CCCC2(Cl)Cl
1. CN1CC12CCC=C2Cl.Cl; barrier 45.0 ± 0.7 kcal/mol, ΔE 13.3 ± 0.7 kcal/mol
2. C=NCC1CCCC1(Cl)Cl; barrier 60.0 ± 2.1 kcal/mol, ΔE -16.4 ± 0.7 kcal/mol
3. C[NH+]1[CH-]C12CCCC2(Cl)Cl; barrier 64.9 ± 0.7 kcal/mol, ΔE 47.2 ± 0.7 kcal/mol
4. C/N=C1\CCCCC1(Cl)Cl; barrier 68.8 ± 2.2 kcal/mol, ΔE -20.8 ± 0.7 kcal/mol
5. CNCC1=CCCC1(Cl)Cl; barrier 69.8 ± 0.7 kcal/mol, ΔE -13.8 ± 0.7 kcal/mol

CSC(C)(C)C(C)NO
1. CSC(C)(C)C(C)=N.O; barrier 59.6 ± 0.6 kcal/mol, ΔE -31.2 ± 0.6 kcal/mol
2. C=C(C)C(C)NO.CS; barrier 66.7 ± 0.7 kcal/mol, ΔE 21.8 ± 0.6 kcal/mol

C=C/N=C1/CSC(C)O1
1. C=C/N=C(/CS)OC=C; barrier 70.9 ± 0.6 kcal/mol, ΔE 23.0 ± 0.6 kcal/mol

COCC1=C(O)OCC1
1. C=C1CCOC1=O.CO; barrier 25.5 ± 0.4 kcal/mol, ΔE -6.2 ± 0.4 kcal/mol
2. COCC(=C=O)CCO; barrier 52.6 ± 0.4 kcal/mol, ΔE 8.0 ± 0.4 kcal/mol
3. COCC1CCOC1=O; barrier 59.1 ± 0.4 kcal/mol, ΔE -22.9 ± 0.4 kcal/mol

C=CC(P)(S)N(C)C(C)C
1. C=CC(P)([S-])[NH+](C)C(C)C; barrier 24.7 ± 0.7 kcal/mol, ΔE 11.2 ± 0.7 kcal/mol
2. C/C=C(\P)S.CN=C(C)C; barrier 46.9 ± 0.8 kcal/mol, ΔE 2.3 ± 0.7 kcal/mol
3. C/C=C(/P)S.C=NC(C)C; barrier 57.7 ± 2.1 kcal/mol, ΔE 3.3 ± 0.7 kcal/mol

CC(C)(O)ON=C=C=O
1. CC(C)=O.O=C=CN=O; barrier 21.4 ± 0.7 kcal/mol, ΔE 1.0 ± 0.6 kcal/mol
2. C=C(C)O.O=C=CN=O; barrier 44.9 ± 0.7 kcal/mol, ΔE 12.0 ± 0.7 kcal/mol

[NH2+]=C(O)/C(Cc1ccc(F)cc1)=N\O
1. N=C([OH2+])/C(Cc1ccc(F)cc1)=N\O; barrier 61.5 ± 1.0 kcal/mol, ΔE 41.8 ± 1.0 kcal/mol

CCN=C=C(Cl)CF
1. C=C.N#CC(Cl)CF; barrier 40.1 ± 0.6 kcal/mol, ΔE -0.1 ± 0.6 kcal/mol
2. C=C(Cl)/C(F)=N/CC; barrier 43.9 ± 0.6 kcal/mol, ΔE -18.6 ± 0.6 kcal/mol
3. C/C=N/C#CCF.Cl; barrier 67.9 ± 0.6 kcal/mol, ΔE 21.1 ± 0.6 kcal/mol
4. C/C=N/C=C(/Cl)CF; barrier 69.5 ± 0.6 kcal/mol, ΔE -13.9 ± 0.6 kcal/mol
5. CCN=C=C=CF.Cl; barrier 80.7 ± 2.1 kcal/mol, ΔE 26.6 ± 0.6 kcal/mol

C=C(OCC)C(C)(C)CC
1. C=C.CCC(C)(C)C(C)=O; barrier 51.0 ± 0.4 kcal/mol, ΔE 8.0 ± 0.4 kcal/mol
2. CCCC(=O)C(C)(C)CC; barrier 76.1 ± 0.4 kcal/mol, ΔE -17.6 ± 0.4 kcal/mol
3. CCO[C@@H]1C[C@H](C)C1(C)C; barrier 92.5 ± 2.0 kcal/mol, ΔE 5.5 ± 0.4 kcal/mol

N=C=COC1(N)NCN1
1. C=N.N=C=COC(=N)N; barrier 44.0 ± 0.6 kcal/mol, ΔE 1.6 ± 0.6 kcal/mol
2. N=C=CO/C(N)=N\CN; barrier 76.4 ± 0.6 kcal/mol, ΔE -13.6 ± 0.6 kcal/mol

C[C@@H]1CON[C@@H](ON)N1
1. CC1CON=CN1.NO; barrier 41.7 ± 0.6 kcal/mol, ΔE 6.0 ± 0.6 kcal/mol